Computed reactions, easiest found (gas phase, electronic energies; reactants and products apart; closed-shell steps only)

reactant: CC1=NC(O)N1CO
product: CC(/N=C/O)=N\CO
barrier: 14.6 ± 0.6 kcal/mol
reaction energy: -13.1 ± 0.6 kcal/mol

reactant: CC1=NC(O)N1CO
product: C=O.CC1=NC(O)N1
barrier: 47.4 ± 0.6 kcal/mol
reaction energy: 18.7 ± 0.6 kcal/mol

reactant: CC1=NC(O)N1CO
product: CC#N.O/C=N\CO
barrier: 48.0 ± 0.6 kcal/mol
reaction energy: -7.7 ± 0.6 kcal/mol

reactant: CN(O)C(F)(C#N)C=N
product: C#N.CN(O)C(F)=C=N
barrier: 52.6 ± 0.7 kcal/mol
reaction energy: 37.7 ± 0.6 kcal/mol

reactant: CN(O)C(F)(C#N)C=N
product: CN=O.N=C=C(F)C=N
barrier: 59.3 ± 0.7 kcal/mol
reaction energy: 47.8 ± 0.7 kcal/mol

reactant: CN(O)C(F)(C#N)C=N
product: CN1O[C@@H](N)[C@@]1(F)C#N
barrier: 60.2 ± 0.6 kcal/mol
reaction energy: 2.3 ± 0.6 kcal/mol

reactant: CN(O)C(F)(C#N)C=N
product: C=NC(F)(C#N)C=N.O
barrier: 62.2 ± 0.6 kcal/mol
reaction energy: -21.3 ± 0.6 kcal/mol

reactant: CN(O)C(F)(C#N)C=N
product: C/N=C(\F)C#N.N=CO
barrier: 63.4 ± 0.7 kcal/mol
reaction energy: -31.2 ± 0.6 kcal/mol

reactant: CN(O)C(F)(C#N)C=N
product: CN(C#N)C(O)(F)C=N
barrier: 81.1 ± 0.6 kcal/mol
reaction energy: -42.7 ± 0.6 kcal/mol

reactant: C=C(CCl)SC.COC1(C)SS1
product: COC1(C)SC[C-](CCl)[S+](C)S1
barrier: 36.7 ± 2.2 kcal/mol
reaction energy: 9.6 ± 0.8 kcal/mol

reactant: C=C(CCl)SC.COC1(C)SS1
product: COC1(CCC(CCl)SC)SS1
barrier: 90.2 ± 0.9 kcal/mol
reaction energy: -21.2 ± 0.8 kcal/mol

reactant: CC1(N=O)C=N1.NOCNS
product: CC1(N=O)CN1SNCON
barrier: 34.1 ± 0.8 kcal/mol
reaction energy: -29.3 ± 0.8 kcal/mol

reactant: CC1(N=O)C=N1.NOCNS
product: CC1C=N1.NOCNSN=O
barrier: 46.2 ± 0.8 kcal/mol
reaction energy: -5.4 ± 0.8 kcal/mol

reactant: CCC#CPS.C[C@@H]1[C@H]2SCN12
product: CC[C@H](C#[PH]S)[C@@]1(C)[C@H]2SCN21
barrier: 72.9 ± 2.2 kcal/mol
reaction energy: 25.8 ± 0.8 kcal/mol

reactant: C=C(P)CO.C=CC(P)OC
product: COC(P)CCCC(=P)CO
barrier: 29.1 ± 0.8 kcal/mol
reaction energy: -25.4 ± 0.8 kcal/mol

reactant: C=C(P)CO.C=CC(P)OC
product: CO/C(P)=C/CC(C)(P)CO
barrier: 34.2 ± 0.8 kcal/mol
reaction energy: -28.6 ± 0.8 kcal/mol

reactant: C=C(P)CO.C=CC(P)OC
product: CO[C@@H](P)[C@@H](C)C/C(P)=C/O
barrier: 38.6 ± 0.8 kcal/mol
reaction energy: -29.7 ± 0.8 kcal/mol

reactant: NC#CN=C=O.S=C1NO1
product: [NH2+]=C=C(N=C=O)C1([S-])NO1
barrier: 8.7 ± 0.7 kcal/mol
reaction energy: -1.4 ± 0.7 kcal/mol

reactant: NC#CN=C=O.S=C1NO1
product: [NH2+]=C=C1N=C([O-])SC12NO2
barrier: 12.6 ± 0.7 kcal/mol
reaction energy: -26.8 ± 0.7 kcal/mol

reactant: NC#CN=C=O.S=C1NO1
product: [NH2+]=C=C1N=C([O-])C2(NO2)S1
barrier: 26.5 ± 0.7 kcal/mol
reaction energy: -23.6 ± 0.7 kcal/mol

reactant: CC/C=C(/F)Cl.CPNCO
product: CC[C@@H]([C@@H](F)Cl)P(C)NCO
barrier: 36.5 ± 0.8 kcal/mol
reaction energy: -29.1 ± 0.8 kcal/mol

reactant: CC/C=C(/F)Cl.CPNCO
product: CC/C=C(/F)N(CO)PC.Cl
barrier: 39.9 ± 0.8 kcal/mol
reaction energy: -7.9 ± 0.8 kcal/mol

reactant: CC/C=C(/F)Cl.CPNCO
product: CCC([C-](F)Cl)[NH+](CO)PC
barrier: 57.6 ± 0.8 kcal/mol
reaction energy: 51.6 ± 0.8 kcal/mol

reactant: CC/C=C(/F)Cl.CPNCO
product: CC[C@@H](OCNPC)[C@H](F)Cl
barrier: 59.6 ± 0.8 kcal/mol
reaction energy: -16.8 ± 0.8 kcal/mol

reactant: CC/C=C(/F)Cl.CPNCO
product: CCCC(F)(Cl)N(CO)PC
barrier: 60.5 ± 0.8 kcal/mol
reaction energy: -28.5 ± 0.8 kcal/mol

reactant: C=C(C=O)N(C)C(=O)CC
product: C/C=C([O-])/[N+](C)=C(\C)C=O
barrier: 62.3 ± 2.1 kcal/mol
reaction energy: 39.8 ± 0.7 kcal/mol

reactant: C=C(C=O)N(C)C(=O)CC
product: C=C(C=O)NC.CC=C=O
barrier: 70.5 ± 0.7 kcal/mol
reaction energy: 32.2 ± 0.7 kcal/mol

reactant: C=C(C=O)N(C)C(=O)CC
product: C=NC(=C)C=O.CCC=O
barrier: 82.5 ± 0.7 kcal/mol
reaction energy: 35.7 ± 0.7 kcal/mol

reactant: C=C(C=O)N(C)C(=O)CC
product: CC1C/C(=C\O)N(C)C1=O
barrier: 86.4 ± 0.7 kcal/mol
reaction energy: -15.7 ± 0.7 kcal/mol

reactant: C/C=C\Cl.Sc1[c-][nH+][nH]c1
product: C[C@@H]1[C@H](Cl)[C@]12NNC=C2S
barrier: 12.4 ± 0.8 kcal/mol
reaction energy: -28.4 ± 0.7 kcal/mol

reactant: C/C=C\Cl.Sc1[c-][nH+][nH]c1
product: CCC(Cl)Sc1[c-][nH+][nH]c1
barrier: 44.9 ± 2.1 kcal/mol
reaction energy: -24.3 ± 0.7 kcal/mol

reactant: CN(CS)C(=N)O
product: C[NH+](C[S-])C(=N)O
barrier: 42.8 ± 0.5 kcal/mol
reaction energy: 34.5 ± 0.5 kcal/mol

reactant: CN(CS)C(=N)O
product: C=S.CNC(=N)O
barrier: 42.8 ± 0.5 kcal/mol
reaction energy: 22.1 ± 0.5 kcal/mol

reactant: CN(CS)C(=N)O
product: CN(C#N)CS.O
barrier: 69.1 ± 0.5 kcal/mol
reaction energy: 19.1 ± 0.5 kcal/mol

reactant: C=N/C=N\[C@@]1(NC)C[C@H]1F
product: C[NH+]1CN=C[N-]C12CC2F
barrier: 13.8 ± 0.7 kcal/mol
reaction energy: 5.1 ± 0.7 kcal/mol